Easiest reactions found, calculated (gas phase, no zero-point energy; reactants and products apart; closed-shell steps only)

# CC1(C)C2=CC21C
1. CC1=C[C@@H]2C[C@]12C; Ea = 34.2 ± 0.3 kcal/mol; ΔE -26.6 ± 0.3 kcal/mol
2. C[C@@]12CC13C[C@]32C; Ea = 64.6 ± 0.4 kcal/mol; ΔE 0.6 ± 0.3 kcal/mol

# CCC(C)(O)OO
1. CCC(C)=O.OO; Ea = 47.5 ± 0.3 kcal/mol; ΔE 13.2 ± 0.3 kcal/mol
2. CC.CC(=O)OO; Ea = 81.0 ± 0.3 kcal/mol; ΔE -0.3 ± 0.3 kcal/mol
3. C.CCC(=O)OO; Ea = 84.8 ± 0.3 kcal/mol; ΔE -2.5 ± 0.3 kcal/mol

# C=NC(C)=S.FC1N=CCN1
1. C/C(S)=N/CN1CC=NC1F; Ea = 1.3 ± 0.8 kcal/mol; ΔE -19.0 ± 0.8 kcal/mol
2. CC1=NCN2[C@H](CN[C@@H]2F)S1; Ea = 3.9 ± 0.8 kcal/mol; ΔE -36.2 ± 0.8 kcal/mol
3. C=NC(=C)S[C@@H]1CN[C@@H](F)N1; Ea = 20.3 ± 0.8 kcal/mol; ΔE -9.0 ± 0.8 kcal/mol
4. CC(=S)NCC1CNC(F)=N1; Ea = 37.5 ± 0.8 kcal/mol; ΔE -42.9 ± 0.8 kcal/mol
5. C/C(S)=N/CC1(F)N=CCN1; Ea = 37.7 ± 0.9 kcal/mol; ΔE -27.8 ± 0.8 kcal/mol
6. C/C(S)=N/C[C@@H]1C=N[C@@H](F)N1; Ea = 40.9 ± 0.9 kcal/mol; ΔE -25.1 ± 0.8 kcal/mol

# CCC(F)(C#N)C(C)C
1. C/C=C(\C#N)C(C)C.F; Ea = 61.3 ± 0.6 kcal/mol; ΔE 8.0 ± 0.6 kcal/mol
2. CCC(C#N)=C(C)C.F; Ea = 62.5 ± 0.6 kcal/mol; ΔE 7.3 ± 0.6 kcal/mol
3. C=C.CC(C)C(F)=C=N; Ea = 74.9 ± 0.7 kcal/mol; ΔE 60.9 ± 0.6 kcal/mol
4. CC[C@@]1(F)C(=N)C[C@H]1C; Ea = 104.0 ± 0.7 kcal/mol; ΔE 20.1 ± 0.6 kcal/mol

# CC1CC(=N)OC1=O
1. CC(CC#N)C(=O)O; Ea = 61.7 ± 0.6 kcal/mol; ΔE -1.5 ± 0.6 kcal/mol
2. CC1CC(=O)NC1=O; Ea = 66.6 ± 0.6 kcal/mol; ΔE -17.9 ± 0.6 kcal/mol
3. CC(=C=O)CC(=N)O; Ea = 71.1 ± 0.6 kcal/mol; ΔE 28.3 ± 0.6 kcal/mol
4. CC1C=C(N)OC1=O; Ea = 76.6 ± 0.6 kcal/mol; ΔE 8.4 ± 0.6 kcal/mol
5. CC1=C(O)OC(=N)C1; Ea = 83.7 ± 0.6 kcal/mol; ΔE 22.2 ± 0.6 kcal/mol
6. CC(=C=O)CC(N)=O; Ea = 89.3 ± 0.6 kcal/mol; ΔE 15.7 ± 0.6 kcal/mol
7. CC(C)C(=O)OC#N; Ea = 106.4 ± 0.6 kcal/mol; ΔE 23.0 ± 0.6 kcal/mol

# CCC(CN)N=C=C(C)CO
1. C=N.CC/C=N/C=C(\C)CO; Ea = 52.6 ± 0.8 kcal/mol; ΔE 12.4 ± 0.8 kcal/mol
2. C/C(=C\N=C\CN)CO.C=C; Ea = 53.9 ± 0.8 kcal/mol; ΔE 17.5 ± 0.8 kcal/mol